Easiest reactions found, calculated (electronic energies, gas phase; products apart; closed-shell steps only)

{
  "reactant": "CC[C@H](O)[C@@H](C)C#CF",
  "reactions_kj_mol": [
    {
      "product": "C/C=C\\O.CC=C=CF",
      "barrier": 237,
      "reaction_energy": 41,
      "error": 9
    },
    {
      "product": "CC/C=C(/C)C#CF.O",
      "barrier": 297,
      "reaction_energy": 41,
      "error": 3,
      "type": "loss of water"
    },
    {
      "product": "C/C=C\\C(C)C#CF.O",
      "barrier": 308,
      "reaction_energy": 65,
      "error": 3,
      "type": "loss of water"
    },
    {
      "product": "CC.CC(C#CF)C=O",
      "barrier": 375,
      "reaction_energy": 65,
      "error": 3,
      "type": "loss of ethane"
    },
    {
      "product": "CCC#CF.CCC=O",
      "barrier": 376,
      "reaction_energy": 60,
      "error": 3
    }
  ]
}

{
  "reactant": "C/N=C(/O)C(=O)ON[SiH3]",
  "reactions_kj_mol": [
    {
      "product": "CNC(=O)C(=O)ON[SiH3]",
      "barrier": 147,
      "reaction_energy": -71,
      "error": 3,
      "type": "[1,3] hydrogen shift"
    }
  ]
}

{
  "reactant": "C[C@]1(P)CC=C[C@@H]1O",
  "reactions_kj_mol": [
    {
      "product": "C[C@]12C[C@H](C[C@@H]1O)P2",
      "barrier": 216,
      "reaction_energy": -6,
      "error": 9
    },
    {
      "product": "C[C@@]12CC[C@@H](P1)[C@@H]2O",
      "barrier": 227,
      "reaction_energy": -16,
      "error": 9
    },
    {
      "product": "CC1(P)C=CC=C1.O",
      "barrier": 268,
      "reaction_energy": 30,
      "error": 2,
      "type": "loss of water"
    },
    {
      "product": "CC1=CC=CC1O.P",
      "barrier": 291,
      "reaction_energy": 91,
      "error": 9
    },
    {
      "product": "C=CCC(C)(P)C=O",
      "barrier": 353,
      "reaction_energy": 32,
      "error": 2
    },
    {
      "product": "CC(P)C/C=C\\C=O",
      "barrier": 366,
      "reaction_energy": 30,
      "error": 2
    }
  ]
}